Isomers, calculated energies in kcal/mol (gas phase, electronic energies; best shapes found; from a machine-learned potential, ±0.6 kcal/mol)

C=C/C(=C\C(=C)C)C(=N)OC < C#CC(C=C(C)C)C(=N)OC < C#C[C@H]1C(OC)=N[C@@H]1C(C)C < C#C[C@H]1[C@@H](C(=C)C)[C@]1(N)OC
0.0, 15.6, 24.9, 37.0

---

CC(=O)[C@H]1CN[C@]1(F)C#CCl < C/C(O)=C1\CNC1(F)C#CCl < C/C1=C\CNC(F)=C=C(Cl)O1 < CC(=O)C1C[NH+]2C(Cl)=[C-]C12F
0.0, 10.6, 15.3, 46.2

---

C=N[C@H]1C[C@H](C)N[C@@H]1C < C=C[C@@H]1C[C@H](C)NCN1 < C=C[C@H](C[C@H](C)N)N=C < C=C[C@@H]1C[C@H](C)NN1C < C[C@H](N)C[C@H]1[C@H]2CCN12 < C=C[C-](CC(C)N)[NH+]=C < C=C[C@H]([CH-][C@H](C)[NH3+])N=C
0.0, 2.2, 15.1, 24.0, 33.5, 33.6, 78.1

---

CS/C=C(\Cl)CCl < CSC/C(Cl)=C/Cl < C=C(Cl)C(Cl)SC ≈ CSC(Cl)/C=C\Cl < CSCC=C(Cl)Cl
0.0, 1.9, 2.8, 2.8, 3.5